Computed reactant, transition state and product (electronic energies, gas phase; ±0.6 kcal/mol)

CC(CF)C(O)(Cl)Cl → CC(CF)C(=O)Cl.Cl (loss of hydrogen chloride)

15
reactant, positions in Å
C -0.6 -1.1 -0.8
C -0.2 0.2 -0.2
C -1.1 0.6 0.9
F -2.4 0.8 0.4
C 1.3 0.2 0.2
O 2.1 -0.2 -0.8
Cl 1.6 -0.8 1.6
Cl 1.8 1.9 0.7
H -0.5 -1.9 0.0
H -1.6 -1.1 -1.1
H 0.0 -1.4 -1.6
H -0.3 1.0 -1.0
H -0.8 1.6 1.4
H -1.2 -0.1 1.7
H 2.1 0.4 -1.5

15
transition state, 30.3 kcal/mol above the reactant
C -0.7 -1.3 -0.7
C -0.2 0.1 -0.2
C -1.0 0.7 0.9
F -2.3 0.8 0.5
C 1.3 -0.2 0.1
O 2.2 -0.1 -0.7
Cl 1.6 -1.1 1.5
Cl 1.7 2.4 0.2
H -0.8 -2.0 0.1
H -1.8 -1.1 -1.1
H -0.1 -1.7 -1.5
H -0.2 0.8 -1.0
H -0.6 1.6 1.2
H -1.0 -0.0 1.8
H 2.2 0.9 -0.9

15
product, -7.1 kcal/mol relative to the reactant
C -0.9 -1.4 -0.7
C -0.1 -0.1 -0.2
C -0.8 0.5 1.0
F -2.1 0.9 0.6
C 1.3 -0.4 0.2
O 2.3 0.1 -0.3
Cl 1.5 -1.7 1.4
Cl 1.4 3.2 -0.9
H -1.0 -2.1 0.1
H -1.9 -1.1 -1.0
H -0.4 -1.8 -1.5
H -0.1 0.6 -1.0
H -0.3 1.4 1.3
H -0.9 -0.2 1.8
H 2.0 2.1 -0.8

Changing bonds at start, saddle and product (Å; atoms numbered as listed): C5-Cl8 1.81, 2.57, 3.78; O6-H15 0.96, 1.05, 2.04; Cl8-H15 2.64, 1.87, 1.28


O=C=NCCCO.[Br-] → N#C[O-].OCCCBr (substitution at carbon)

15
reactant, positions in Å
C -0.3 -0.7 0.5
N -1.6 -0.1 0.0
C -2.8 -0.3 0.1
O -3.9 -0.4 0.1
C 0.8 0.3 0.5
C 1.1 0.9 -0.8
O 0.1 1.9 -1.3
H -0.0 -1.5 -0.2
H -0.5 -1.2 1.5
H 0.5 1.1 1.2
H 1.7 -0.2 0.9
H 2.0 1.5 -0.8
H 1.2 0.2 -1.6
H -0.7 1.5 -1.1
Br 2.2 -3.0 0.9

15
transition state, 26.6 kcal/mol above the reactant
C -0.0 -0.9 0.5
N -1.7 0.3 0.1
C -2.8 -0.1 0.2
O -3.9 -0.6 0.3
C 0.9 0.3 0.5
C 1.2 0.9 -0.8
O 0.2 1.7 -1.4
H -0.3 -1.4 -0.5
H -0.5 -1.3 1.3
H 0.5 1.1 1.2
H 1.8 -0.1 1.0
H 2.1 1.5 -0.8
H 1.5 0.0 -1.5
H -0.6 1.3 -1.0
Br 1.6 -2.8 0.7

15
product, 8.4 kcal/mol relative to the reactant
C 0.3 -1.7 0.4
N -1.8 1.6 -0.2
C -2.8 1.8 0.4
O -3.8 2.1 1.0
C 0.8 -0.3 0.6
C 1.2 0.4 -0.7
O 0.2 0.4 -1.7
H -0.4 -1.7 -0.5
H -0.1 -2.1 1.3
H -0.1 0.3 1.0
H 1.6 -0.2 1.3
H 1.5 1.5 -0.5
H 2.1 -0.1 -1.1
H -0.6 0.9 -1.2
Br 1.8 -2.9 -0.1

Changing bonds at start, saddle and product (Å; atoms numbered as listed): C1-N2 1.47, 2.09, 3.92; C1-Br15 3.43, 2.49, 1.97